Calculated reactions, lowest barriers found (electronic energies, gas phase; reactants and products apart; closed-shell steps only)

From C1=CCCSN=1.CC(CO)ON

| product | barrier (kcal/mol) | reaction energy (kcal/mol) | kind |
|---|---|---|---|
| C[C@H](C[C@@H]1CCSN=C1O)ON | 46.1 ± 2.2 | -69.5 ± 0.8 |  |
| C[C@H](ON)[C@H]1CCSN=C1CO | 60.0 ± 0.8 | -57.8 ± 0.8 |  |

From CC(O)(F)COCO

| product | barrier (kcal/mol) | reaction energy (kcal/mol) | kind |
|---|---|---|---|
| CC(=O)COCO.F | 45.8 ± 0.6 | +11.9 ± 0.6 | loss of hydrogen fluoride |
| C=O.CC(O)(F)CO | 49.0 ± 0.6 | +15.7 ± 0.6 | loss of formaldehyde |
| C=C(O)COCO.F | 61.8 ± 0.6 | +22.3 ± 0.6 | loss of hydrogen fluoride |
| CC(O)(F)C=O.CO | 79.4 ± 0.6 | +16.8 ± 0.6 | loss of methanol |
| C.O=C(F)COCO | 91.0 ± 0.6 | +7.5 ± 0.6 | loss of methane |
| CC(=O)F.COCO | 91.2 ± 0.6 | +8.9 ± 0.6 |  |

From C/C=C(/CO)NOC

| product | barrier (kcal/mol) | reaction energy (kcal/mol) | kind |
|---|---|---|---|
| C=O.CCC(=N)CO | 29.3 ± 0.6 | -29.0 ± 0.6 | loss of formaldehyde |

From C=C(CO)[C@H](C=N)[C@H](C)F

| product | barrier (kcal/mol) | reaction energy (kcal/mol) | kind |
|---|---|---|---|
| C=C1CO[C@@H](N)[C@@H]1[C@H](C)F | 47.6 ± 0.7 | -10.5 ± 0.7 |  |
| C/C(=C/C=N)CO.C=CF | 62.5 ± 0.7 | +23.1 ± 0.7 |  |
| C[C@H](F)[C@H]1CNC/C1=C\O | 67.2 ± 2.1 | -8.2 ± 0.7 |  |
| CC(F)C1=C(CO)CNC1 | 68.2 ± 0.7 | -4.3 ± 0.7 |  |
| C[C@H](F)[C@@H](C=N)[C@@]1(C)CO1 | 74.2 ± 0.7 | +8.2 ± 0.7 |  |
| C[C@H](F)[C@H]1C=NC[C@@H]1CO | 91.7 ± 0.7 | -13.8 ± 0.7 |  |
| C=C[C@H](C=N)[C@H](C)F.C=O | 92.4 ± 0.7 | +22.4 ± 0.7 | loss of formaldehyde |